Calculated reaction path (gas phase, no zero-point energy; ±0.6 kcal/mol)

CC(C)=C(S)C1(NO)CC1=O → CC(C)=C(S)C(=N)CC(=O)O

Reactant (Å):
C -0.635 0.796 2.572
C -0.017 0.258 1.317
C 1.291 -0.454 1.497
C -0.610 0.363 0.116
S -2.242 1.008 -0.155
C 0.001 -0.105 -1.157
N -0.327 -1.483 -1.455
O -0.130 -1.765 -2.838
C 1.420 0.415 -1.556
C 0.215 0.863 -2.265
O -0.249 1.426 -3.215
H -1.245 0.035 3.066
H -1.266 1.660 2.374
H 0.144 1.085 3.276
H 2.080 0.251 1.770
H 1.204 -1.163 2.322
H 1.595 -1.005 0.612
H -2.794 0.599 0.992
H -1.319 -1.608 -1.269
H -0.714 -1.173 -3.335
H 1.898 1.068 -0.840
H 2.066 -0.270 -2.095

Transition state (Å), 32 kcal/mol above it:
C -0.689 1.134 2.413
C 0.005 0.340 1.348
C 1.378 -0.153 1.703
C -0.564 0.043 0.162
S -2.256 0.453 -0.237
C 0.130 -0.591 -0.958
N -0.358 -1.680 -1.648
O -0.413 -0.966 -3.247
C 1.473 -0.167 -1.555
C 0.434 0.525 -2.290
O 0.014 1.563 -2.667
H -1.150 0.472 3.151
H -1.463 1.776 2.002
H 0.033 1.752 2.948
H 2.098 0.669 1.722
H 1.363 -0.581 2.707
H 1.734 -0.913 1.014
H -2.831 -0.043 0.865
H -1.353 -1.777 -1.414
H -1.310 -0.599 -3.263
H 2.081 0.515 -0.974
H 2.009 -0.970 -2.048

Product (Å), at -87 kcal/mol:
C -0.594 1.262 2.299
C -0.044 0.303 1.286
C 1.381 -0.115 1.521
C -0.790 -0.211 0.292
S -2.526 0.091 0.107
C -0.234 -1.134 -0.744
N -0.645 -2.322 -0.946
O 1.186 0.923 -3.431
C 0.833 -0.594 -1.660
C 0.246 0.418 -2.609
O -0.909 0.750 -2.652
H -1.003 0.728 3.161
H -1.385 1.880 1.879
H 0.200 1.908 2.673
H 2.065 0.719 1.349
H 1.502 -0.410 2.565
H 1.688 -0.957 0.907
H -2.828 0.070 1.411
H -1.409 -2.538 -0.304
H 0.731 1.547 -4.011
H 1.639 -0.103 -1.116
H 1.260 -1.410 -2.240

Changing bonds at start, saddle and product (Å; atoms numbered as listed): C6–C10 1.49, 1.76, 2.47; N7–O8 1.43, 1.75, 4.48; O8–C10 2.71, 1.96, 1.35


C=CC(C)(NC)C(C)=O → C=CC(C)(O)/C(C)=N/C

Reactant (Å):
C -0.159 2.148 0.672
C -0.674 1.111 0.014
C -0.028 -0.274 -0.018
C -1.024 -1.297 -0.563
N 0.504 -0.744 1.246
C -0.337 -0.599 2.419
C 1.168 -0.112 -0.971
C 0.886 -0.026 -2.447
O 2.295 -0.022 -0.537
H -0.642 3.115 0.663
H 0.760 2.052 1.236
H -1.594 1.236 -0.549
H -0.532 -2.258 -0.703
H -1.458 -0.973 -1.507
H -1.838 -1.432 0.147
H 1.426 -0.354 1.384
H 0.187 -1.030 3.270
H -0.606 0.434 2.662
H -1.261 -1.161 2.289
H 0.021 0.606 -2.646
H 0.661 -1.022 -2.831
H 1.762 0.362 -2.956

Transition state (Å), 39 kcal/mol above it:
C 0.427 2.363 0.306
C -0.206 1.408 -0.362
C -0.054 -0.587 0.043
C -1.424 -1.037 -0.342
N 0.416 -0.886 1.248
C -0.399 -1.092 2.423
C 0.945 0.037 -0.820
C 0.804 -0.026 -2.328
O 2.099 0.196 -0.318
H -0.007 3.343 0.454
H 1.430 2.166 0.675
H -1.179 1.540 -0.822
H -1.461 -2.126 -0.293
H -1.674 -0.727 -1.350
H -2.177 -0.643 0.341
H 1.387 -0.576 1.321
H 0.248 -1.372 3.249
H -0.945 -0.187 2.697
H -1.111 -1.898 2.262
H -0.224 0.003 -2.686
H 1.274 -0.946 -2.676
H 1.348 0.816 -2.747

Product (Å), at 0 kcal/mol:
C 0.631 2.859 -0.132
C 0.047 1.766 -0.614
C -0.196 -0.511 0.316
C -1.644 -0.709 -0.037
N 0.380 -1.042 1.318
C -0.393 -1.903 2.197
C 0.670 0.388 -0.563
C 0.756 -0.197 -1.975
O 1.966 0.452 -0.029
H 0.148 3.822 -0.207
H 1.602 2.800 0.336
H -0.921 1.839 -1.097
H -1.865 -1.771 -0.147
H -1.913 -0.205 -0.959
H -2.277 -0.326 0.763
H 1.933 -0.108 0.765
H 0.263 -2.316 2.958
H -1.188 -1.344 2.692
H -0.853 -2.728 1.650
H -0.214 -0.223 -2.471
H 1.161 -1.207 -1.927
H 1.429 0.424 -2.563

Bond lengths, start to saddle to product (Å; atoms in order): C2–C3 1.53, 2.04, 2.47; N5–H16 1.01, 1.02, 1.89; C2–C7 2.42, 1.85, 1.51; O9–H16 2.13, 1.95, 0.97


[O-]OCC(F)(F)F → O.O=[C-]C(F)(F)F (loss of water)

Reactant (Å):
C 0.515 -0.008 0.499
O 1.647 -0.211 -0.235
O 1.466 -1.553 -0.859
C -0.721 0.381 -0.305
F -0.479 1.391 -1.155
F -1.678 0.842 0.557
F -1.304 -0.586 -1.003
H 0.243 -0.897 1.083
H 0.680 0.846 1.169

Transition state (Å), 22 kcal/mol above it:
C -0.499 0.377 0.122
O -0.259 1.066 -1.080
O 0.507 2.219 -0.441
C 0.145 -0.957 0.135
F -0.272 -1.828 -0.839
F 1.482 -0.926 0.003
F -0.114 -1.605 1.301
H 0.206 1.463 0.534
H -1.566 0.257 0.337

Product (Å), at -55 kcal/mol:
C -0.651 0.054 -0.571
O -1.374 -0.112 -1.552
O -0.087 2.486 0.959
C 0.099 -1.295 -0.170
F -0.137 -2.387 -0.926
F 1.443 -1.115 -0.196
F -0.201 -1.653 1.099
H 0.868 2.429 0.982
H -0.331 1.659 0.450

Changing bonds at start, saddle and product (Å; atoms numbered as listed): C1–H8 1.10, 1.36, 3.22; C1–H9 1.10, 1.09, 1.93; O2–O3 1.49, 1.53, 3.84; O3–H8 2.39, 1.27, 0.96; O3–H9 3.24, 2.96, 1.00